Calculated reactions, lowest barriers found (electronic energies, gas phase; reactants and products apart; closed-shell steps only; ±0.6 kcal/mol)

reaction, reaction energy, barrier (kcal/mol)
FCC1CC=NCC1 >> C=C1CC=NCC1.F  11.5  64.4
FCC1CC=NCC1 >> C=N/C=C\C(C)CF  19.2  107.6
C#C/N=C\SC.OCC1C=CC1 >> CS[C@H]1N=C=C[C@H]2C[C@@H](CO)[C@H]21  -29.5  25.9